Computed reactions, easiest found (gas phase, no zero-point energy; reactants and products apart; from a machine-learned potential, ±0.6 kcal/mol)

# C#CNC(C)=O.O=CO
  C=C(NC(C)=O)OC=O   Ea = 25.3 kcal/mol   reaction energy -31.0 kcal/mol
  CC(=O)N/C=C/OC=O   Ea = 29.4 kcal/mol   reaction energy -31.4 kcal/mol
  CC(=O)N=C=CC(O)O   Ea = 32.5 kcal/mol   reaction energy -6.6 kcal/mol
  CC(=O)N[C]COC=O   Ea = 41.6 kcal/mol   reaction energy 10.0 kcal/mol
  C#CNC(=C)OC(O)O   Ea = 44.5 kcal/mol   reaction energy 24.9 kcal/mol
  C#CN(C(C)=O)C(O)O   Ea = 47.5 kcal/mol   reaction energy -1.0 kcal/mol
  C#CN(C=O)C(C)=O.O   Ea = 54.9 kcal/mol   reaction energy 7.6 kcal/mol

# C#CCC#N.O=CO
  C#CCC(=N)OC=O   Ea = 21.6 kcal/mol   reaction energy -2.8 kcal/mol
  C=C(CC#N)OC=O   Ea = 30.8 kcal/mol   reaction energy -28.9 kcal/mol
  N#CC=C=CC(O)O   Ea = 37.2 kcal/mol   reaction energy -3.8 kcal/mol
  N#CC/C(C=O)=C/O   Ea = 58.6 kcal/mol   reaction energy -31.9 kcal/mol